[1,2] hydrogen shift, calculated barrier and reaction energy (electronic energies, gas phase; closed-shell steps only)

barrier, reaction energy in kcal/mol
CC1=C2SN=CC2[BH2-][OH+]1 → C[C-]1[OH+][BH2-]C2=C1[S+]=NC2: 53.0 ± 2.1, +43.7 ± 2.1
O=C(/N=N/CF)C(O)N=S → [O-]/C(=N\[NH+]=C\F)C(O)N=S: 56.2 ± 2.1, -5.2 ± 2.1
NCN=C=C=S → N/C=[NH+]/C#C[S-]: 56.3 ± 2.0, +5.1 ± 2.0
O=NCC(F)(F)Cl → [O-]/[NH+]=C/C(F)(F)Cl: 56.3 ± 0.5, -2.3 ± 0.5
COC/C(=C\OS)CC1CN1 → COC/C(=C\OS)C[C-]1C[NH2+]1: 67.0 ± 0.8, +49.1 ± 0.8
COC#CSC#CN → COC#CS[C]C=N: 73.3 ± 0.6, +23.6 ± 0.6
CC#COCC → C=C[C]OCC: 75.3 ± 0.2, +30.2 ± 0.2
C[C@@H]1C(N(C)N)=C[C@@H](O)N1C → CC1=C(N(C)N)[CH-]C(O)[NH+]1C: 75.8 ± 0.8, +47.4 ± 0.8
COCN1CCC=N1 → COCN1CC[C]N1: 76.9 ± 0.6, +38.8 ± 0.6
CNN(C)CS → CN[NH+](C)[CH-]S: 79.1 ± 0.5, +56.6 ± 0.4
NC1=NCNC1=O → NC1=C([O-])[NH2+]C=N1: 81.1 ± 0.6, +56.5 ± 0.5
CS[C@@]1(C(N)N)N=CC[C@H]1C → CS[C@@]1(C(N)N)N[C]C[C@H]1C: 81.1 ± 0.8, +32.9 ± 0.8